Computed reactions, easiest found (gas phase, no zero-point energy; products apart)

{"reactant": "CC(CCC#N)OC(=O)CCN", "reactions_kj_mol": [{"product": "CC(CCC#N)O/C(O)=C/CN", "barrier": 226, "reaction_energy": 99, "error": 4}, {"product": "CC(O)CCC#N.O=C1CCN1", "barrier": 261, "reaction_energy": 110, "error": 4}, {"product": "C[C@@H](C[C@H]1C=N1)OC(=O)CCN", "barrier": 380, "reaction_energy": 187, "error": 9}]}